Loss of formaldehyde: 10 computed examples (electronic energies, gas phase; products apart, ions in contact; closed-shell steps only; ±0.7 kcal/mol)

(reaction energy; kcal/mol)
CN(C)CC(=O)SCO | C=O.CN(C)CC(O)=S | 21.4
CC(=O)CCC(=O)SCOC(C)=O | C=O.CC(=O)CCC(=S)OC(C)=O | 36.0
COC[NH+]1CC1CC(C)=O | C/[O+]=C(\C)CC1CN1.C=O | 37.4
CSC(=O)CCO | C=O.CSC(C)=O | 20.1
O=C(Cc1cccs1)SCCO | C=O.CSC(=O)Cc1cccs1 | 19.8
CCC(Br)(CN)CO | C=O.CCC(Br)CN | 22.1
O=C(CO)SCc1ccco1 | C=O.O=CSCc1ccco1 | 24.9
C#CCOP(=O)(OC)OC | C#CCO[PH](=O)OC.C=O | 44.7
COC(=O)CC(=O)SCCF | C=O.O=C(C[C]O)SCCF | 83.9
COP(=O)(OC)OCCO | C=O.CO[PH](=O)OCCO | 45.0